Calculated reactions (electronic energies, gas phase; relative to separate molecules; closed-shell steps only)

**CC1C2=C1NC2.C[B-]1(N=O)C[OH+]1**

| product | barrier (kcal/mol) | kind |
|---|---|---|
| CC1C2=C1N([NH+](O)[B-]1(C)CO1)C2 | 21.5 ± 2.2 |  |

* * *

**CCC(=C=C(O)C=N)CCl**

| product | barrier (kcal/mol) | kind |
|---|---|---|
| CC/C(=C\C(=O)C=N)CCl | 57.2 ± 0.7 | [1,3] hydrogen shift |
| CCC1=C(/C(O)=C\N)C1Cl | 63.8 ± 0.7 |  |
| CC.N=CC(=O)C#CCCl | 90.8 ± 0.7 | loss of ethane |
| C#N.CCC(=C=CO)CCl | 106.6 ± 0.7 | loss of hydrogen cyanide |

* * *

**C=C=C=C1CC1.CC(S)=C(O)O**

| product | barrier (kcal/mol) | kind |
|---|---|---|
| C=C=CC1(C(O)(O)C(C)=S)CC1 | 18.9 ± 0.8 | addition |
| CC(=S)C(O)(O)CC=C=C1CC1 | 20.3 ± 0.8 | addition |
| C=C(C=C1CC1)C(C)(S)C(=O)O | 25.1 ± 0.9 | addition |

* * *

**CCC(=O)C(C)Cl**

| product | barrier (kcal/mol) | kind |
|---|---|---|
| C=CC(=O)CC.Cl | 59.6 ± 0.5 | loss of hydrogen chloride |
| CC/C(O)=C(/C)Cl | 69.0 ± 0.5 | [1,3] hydrogen shift |
| CCC(C)C(=O)Cl | 73.9 ± 0.5 |  |
| CCC(=O)CCCl | 76.0 ± 0.5 |  |
| CC=C=O.CCCl | 88.0 ± 0.5 |  |

* * *

**CCCO[C@@H]1OC[C@H]1C**

| product | barrier (kcal/mol) | kind |
|---|---|---|
| C=CC.CCCOC=O | 56.1 ± 0.4 | retro-[2+2] cycloaddition |
| CC1=COC1.CCCO | 74.8 ± 0.4 |  |
| CCCO/C=C(\C)CO | 86.7 ± 0.4 |  |

* * *

**CN[C@@H](C)[C@@](O)(S)SC**

| product | barrier (kcal/mol) | kind |
|---|---|---|
| CNC(C)C(O)=S.CS | 34.9 ± 0.6 | loss of methanethiol |
| CNC(C)C(=S)SC.O | 37.8 ± 0.6 | loss of water |
| CNC(C)C(=O)SC.S | 40.3 ± 0.7 | loss of hydrogen sulfide |
| CNC(C)C(=O)S.CS | 48.1 ± 0.6 | loss of methanethiol |
| CN/C(C)=C(\O)SC.S | 65.5 ± 0.7 | loss of hydrogen sulfide |
| CN[C@@](O)(S)[C@@H](C)SC | 83.6 ± 0.7 |  |